Calculated reactions (gas phase, no zero-point energy; machine-learned potential)

N#C[BH-](Br)C1=[NH+]C1

| product | barrier (kcal/mol) |
|---|---|
| N#CB(Br)C1CN1 | 8 ± 1 |
| N#CBC(=N)CBr | 31 ± 2 |

CCCC1[BH2-][S+]1O

| product | barrier (kcal/mol) |
|---|---|
| OSC1BCCC1.[H][H] | 37 ± 1 |
| CCCC(S)BO | 56 ± 1 |
| CCCCB[SH]=O | 66 ± 2 |
| CCCC1BS1.O | 70 ± 1 |
| C=C.CC1[BH2-][S+]1O | 91 ± 2 |